Calculated reactions (gas phase, electronic energies; ±0.4 kcal/mol)

reaction, barrier (kcal/mol)
CCC[SiH](C)S -> CCC.C[SiH]=S | 53.8
CCC[SiH](C)S -> C.CCC[SiH]=S | 54.7
CCC[SiH](C)S -> C.C=C.C[SiH]=S | 82.5
CCC[SiH](C)S -> C[Si]1(S)CCC1.[H][H] | 86.2
CCC[SiH](C)S -> C[C@@H]1C[Si@@]1(C)S.[H][H] | 90.3
CCC[SiH](C)S -> C=[SiH]S.CCC | 94.5